Computed activation energies (gas phase, no zero-point energy; relative to separate molecules; closed-shell steps only; machine-learned potential)

reactant: COC(C)(Cl)C[SiH3]
product: C=C(C)OC.[SiH3]Cl
barrier: 27 ± 1 kcal/mol

reactant: COC(C)(Cl)C[SiH3]
product: C=C(C[SiH3])OC.Cl
barrier: 32 ± 1 kcal/mol

reactant: COC(C)(Cl)C[SiH3]
product: CO/C(C)=C\[SiH3].Cl
barrier: 32 ± 1 kcal/mol

reactant: COC(C)(Cl)C[SiH3]
product: CO/C(C)=C/[SiH3].Cl
barrier: 33 ± 1 kcal/mol

reactant: COC(C)(Cl)C[SiH3]
product: CC(=O)C[SiH3].CCl
barrier: 68 ± 1 kcal/mol

reactant: COC(C)(Cl)C[SiH3]
product: C/C(Cl)=C\[SiH3].CO
barrier: 68 ± 1 kcal/mol

reactant: COC(C)(Cl)C[SiH3]
product: C/C(Cl)=C/[SiH3].CO
barrier: 69 ± 1 kcal/mol

reactant: COC(C)(Cl)C[SiH3]
product: C=C(Cl)C[SiH3].CO
barrier: 73 ± 1 kcal/mol

reactant: C[C@@H]1O[C@H]2CN2[C@H]1CO
product: C[C@@H]1OCC=N[C@H]1CO
barrier: 62 ± 2 kcal/mol

reactant: OB1C=CC(Br)S1
product: O[B-]1(Br)C=CC=[S+]1
barrier: 41 ± 2 kcal/mol

reactant: OB1C=CC(Br)S1
product: O[B-]1=CCC(Br)=[S+]1
barrier: 57 ± 1 kcal/mol

reactant: OB1C=CC(Br)S1
product: OB1S[C@@H]2[C@H](Br)[C@H]12
barrier: 58 ± 2 kcal/mol

reactant: OB1C=CC(Br)S1
product: C=CC(Br)SB=O
barrier: 74 ± 1 kcal/mol

reactant: OB1C=CC(Br)S1
product: O[BH-]1C=CC(Br)=[S+]1
barrier: 86 ± 1 kcal/mol

reactant: CC(=N)BO.CC(=S)/N=C/Br
product: CC1=NC(Br)[NH+]=C(C)[BH-](O)S1
barrier: 3 ± 1 kcal/mol

reactant: CC(=N)BO.CC(=S)/N=C/Br
product: CC(=N)B(O)SC(C)/N=C/Br
barrier: 13 ± 1 kcal/mol

reactant: CC(=N)BO.CC(=S)/N=C/Br
product: CC(=N)B(O)S/C(C)=N\CBr
barrier: 15 ± 1 kcal/mol

reactant: CC(=N)BO.CC(=S)/N=C/Br
product: CC(=N)B(O)C(Br)/N=C(/C)S
barrier: 27 ± 1 kcal/mol

reactant: COC1(C)CCCC1(N)N
product: COC1(C)CCCC1=N.N
barrier: 60 ± 1 kcal/mol

reactant: COC1(C)CCCC1(N)N
product: C=C1CCCC1(N)N.CO
barrier: 69 ± 1 kcal/mol

reactant: COC1(C)CCCC1(N)N
product: CC1=CCCC1(N)N.CO
barrier: 73 ± 1 kcal/mol

reactant: COC1(C)CCCC1(N)N
product: CCCC(C)(OC)C(=N)N
barrier: 82 ± 1 kcal/mol

reactant: COC1(C)CCCC1(N)N
product: CO[C@@]1(C)CC[C@@H](N)[C@H]1N
barrier: 105 ± 1 kcal/mol

reactant: C[C@@H]1C[C@]1(C)CCCCl
product: CC(C)=C(C)CCCCl
barrier: 68 ± 1 kcal/mol

reactant: C[C@@H]1C[C@]1(C)CCCCl
product: CC/C=C(/C)CCCCl
barrier: 71 ± 1 kcal/mol

reactant: C[C@@H]1C[C@]1(C)CCCCl
product: C=C(CCC)CCCCl
barrier: 76 ± 2 kcal/mol

reactant: O=C(Br)[C@@H]1C[C@@]12CO2
product: O=C1CC(C(=O)Br)C1
barrier: 42 ± 1 kcal/mol

reactant: O=C(Br)[C@@H]1C[C@@]12CO2
product: O=C[C@@H]1C[C@H]1C(=O)Br
barrier: 60 ± 2 kcal/mol

reactant: O=C(Br)[C@@H]1C[C@@]12CO2
product: O=C(Br)C1C=C1CO
barrier: 77 ± 1 kcal/mol

reactant: O=C(Br)[C@@H]1C[C@@]12CO2
product: O/C(Br)=C1/CC12CO2
barrier: 78 ± 1 kcal/mol

reactant: CCC/C(C)=C(/CC)C(C)=S
product: CC/C=C(C)\C(CC)=C(\C)S
barrier: 26 ± 1 kcal/mol

reactant: CCC/C(C)=C(/CC)C(C)=S
product: CC/C=C(/C)[C@@]1(CC)S[C@@H]1C
barrier: 52 ± 2 kcal/mol

reactant: CCC/C(C)=C(/CC)C(C)=S
product: CCC1=C(C)S[C@@H](CC)[C@H]1C
barrier: 62 ± 1 kcal/mol